Computed activation energies (electronic energies, gas phase; relative to separate molecules; closed-shell steps only)

product, barrier (kcal/mol)

From C=N/C=C/C/C(C)=C/C
C=C[C@]1(C)C[C@@H]1CN=C	61.4 ± 0.6
C=NC[C@H]1CC(=C)[C@H]1C	63.6 ± 2.1

* * *

From CC(N)=C=O.Nc1nnco1
CC(=N)C(=O)C1NN=C(N)O1	30.4 ± 0.8  (addition)

* * *

From C#COC(=O)OCOC=C
C#COC(=O)CC=O.C=O	45.8 ± 0.4  (loss of formaldehyde)
C=COC1OC(=O)OC1=C	72.7 ± 2.0
C#COC=O.C=COC=O	81.6 ± 0.5
C#C.C#COC(=O)OCO	86.2 ± 0.4  (loss of acetylene)
C#COC(=O)OC=O.C=C	102.3 ± 0.4  (loss of ethylene)

* * *

From C/N=N\CC(C)=C=C=S
C=C(C)C#CSC.N#N	21.8 ± 1.0  (loss of nitrogen)
C=C(C)C#C[S-].C[N+]#N	22.4 ± 2.1  (dissociation)
C=NN1CC1(C)C=C=S	38.1 ± 0.7
CN1SC#CC2(C)CN12	41.7 ± 0.6
CC1C=NN(C)C1=C=S	49.7 ± 0.6
C=C(C#CS)C/N=N\C	58.3 ± 0.6  ([1,5] hydrogen shift)

* * *

From CP(C)C.S=C=S
CP(C)(=S)CC=S	78.0 ± 0.6
CC(=S)SP(C)C	78.5 ± 0.5
CP(C)CC(=S)S	81.2 ± 0.5  (addition)

* * *

From C=CC(=C=S)/C(F)=C(\C)N
C=CC1=C(F)C(C)(N)C1=S	21.5 ± 0.7  (ring closure (ring of 4))
C=C/C(C=S)=C(\F)C(=C)N	29.8 ± 0.8  ([1,5] hydrogen shift)
C/C=C1/C(=S)C1(F)C(C)=N	71.9 ± 0.7

* * *

From CCC(O)(F)CC=S
C=CS.CCC(=O)F	36.8 ± 0.6
CCC(=O)CC=S.F	42.4 ± 0.6  (loss of hydrogen fluoride)
CC[C@]1(F)C[C@@H](S)O1	47.5 ± 0.6
C/C=C(/O)F.C=CS	55.3 ± 0.6
CCC(O)(F)/C=C/S	59.9 ± 0.6  ([1,3] hydrogen shift)
O[C@]1(F)CC[C@@H](S)C1	63.4 ± 0.6
C[C@H]1[C@@H](S)C[C@@]1(O)F	70.3 ± 0.6
C/C=C(\F)CC=S.O	77.8 ± 0.6  (loss of water)
CC=S.CCC(=O)F	82.4 ± 0.6
CC.O=C(F)CC=S	88.4 ± 0.6  (loss of ethane)

* * *

From C[C@H]1CC(C)(C)C[C@H]1N
C[C-]1CC(C)(C)CC1[NH3+]	90.0 ± 0.6  ([1,3] hydrogen shift)
CCCC(C)(C)CC=N	98.1 ± 0.6

* * *

From C/C=C/C(C)(C)C=C=S
C[C@H]1C(=S)[C@H]2[C@@H]1C2(C)C	25.5 ± 0.6
CC1=CC(C)(C)CC1=S	45.2 ± 0.6
C#CS.C=C(C)/C=C/C	53.1 ± 0.6
C=C[C@H]1[C@@H](C=S)C1(C)C	62.2 ± 0.6
C=C[C@H]1[C@H](C=S)C1(C)C	69.9 ± 0.7
CC1CC(C)(C)C#CS1	79.7 ± 0.6